Ring opening: 12 computed examples (gas phase, electronic energies; machine-learned potential)

barrier in kJ/mol
CC(=S)N1CN1 → C=[NH+]/N=C(/C)[S-]: 143 ± 2
C/C=C/C1(N)SC=CS1 → C/C=C/C(=[NH2+])S/C=C\[S-]: 96 ± 3
OC1OC(C=S)=C1S → O=C(C=S)/C(S)=C/O: 70 ± 2
CC1=C(Br)C(C)(C#CF)C1 → C=C(C)/C(Br)=C(/C)C#CF: 150 ± 3
CC1(C2=CCN2)CO1 → C=CC(=N)C1(C)CO1: 127 ± 2
C=C1C=C(S)N1OC → C=C=C/C(S)=N/OC: 85 ± 2
Cn1[nH]c(=O)onco1 → C/N=[NH+]\C(=O)O/N=C\[O-]: 84 ± 3
NC#CN1CC=C1N=O → C=C/C(N=O)=N/C#CN: 98 ± 9
Cn1[nH]c(=O)onco1 → C/N=[NH+]/C(=O)O/N=C\[O-]: 44 ± 3
NC1=C(Cl)OOC(S)N1F → N/C(C(=O)Cl)=[N+](\F)C([O-])S: 36 ± 3
C1=CCC=C2N=NOSC=12 → N#[N+]C1=CCC=C=C1S[O-]: 16 ± 9
C1=C2CCCP2C1 → C=CC1=PCCC1: 70 ± 2